Calculated reaction energies (electronic energies, gas phase; relative to separate molecules; products apart, ions in contact)

reactant: O=C1C([SiH3])=CC(=O)[CH:2]=[CH:1]1.O[NH2:3]
product: O=C1C([SiH3])=CC(=O)[CH:2]([NH:3]O)[CH2:1]1
bonds: broken N3-H4; formed C1-H4, C2-N3
reaction energy: -69 ± 3 kJ/mol

reactant: O=C1C=CC(=O)C([SiH3:1])=C1.[NH2:2][OH:3]
product: O=C1C=CC(=O)C([SiH2:1][OH:3])=C1.[NH3:2]
bonds: broken Si1-H4, N2-O3; formed Si1-O3, H4-N2
reaction energy: -338 ± 3 kJ/mol

reactant: N[OH:3].O=C1C([SiH3])=CC(=O)[CH:2]=[CH:1]1
product: N[O:3][CH:2]1C(=O)C=C([SiH3])C(=O)[CH2:1]1
bonds: broken O3-H4; formed C1-H4, C2-O3
reaction energy: -52 ± 3 kJ/mol

reactant: O=C1C=CC(=O)C([SiH3])=C1.[NH2:1][OH:2]
product: O=C1C=CC(=O)C([SiH3])=C1.[NH3+:1][O-:2]
bonds: broken O2-H3; formed N1-H3
reaction energy: 103 ± 3 kJ/mol

reactant: C#CC1=[CH:1]C(=O)C=CC1=O.O[NH2:2]
product: C#CC1=C([O-])C=CC(=O)[CH:1]1[NH2+:2]O
bonds: formed C1-N2
reaction energy: 53 ± 4 kJ/mol

reactant: C#CC1=CC(=O)C=C[C:2]1=[O:1].O[NH2:3]
product: C#CC1=CC(=O)C=C[C:2]1([OH:1])[NH:3]O
bonds: broken N3-H4; formed O1-H4, C2-N3
reaction energy: -44 ± 4 kJ/mol

reactant: C#CC1=CC(=O)[CH:2]=[CH:1]C1=O.N[OH:3]
product: C#CC1=CC(=O)[CH2:2][CH:1]([O:3]N)C1=O
bonds: broken O3-H4; formed C1-O3, C2-H4
reaction energy: -44 ± 4 kJ/mol

reactant: C#CC1=CC(=O)[CH:2]=CC1=[O:1].O[NH2:3]
product: C#CC1=CC(=O)[CH:2]([NH:3]O)C=C1[OH:1]
bonds: broken N3-H4; formed O1-H4, C2-N3
reaction energy: -33 ± 4 kJ/mol

reactant: C#CC1=CC(=O)C=CC1=O.[NH2:1][OH:2]
product: C#CC1=CC(=O)C=CC1=O.[NH3+:1][O-:2]
bonds: broken O2-H3; formed N1-H3
reaction energy: 103 ± 4 kJ/mol

reactant: CS[C:2]1=[CH:1]C(=O)C=CC1=O.c1n[cH:4][nH][cH:3]1
product: CS[C@@:2]12C(=O)C=CC(=O)[C@@H:1]1[C@@H:3]1C=N[C@H:4]2N1
bonds: formed C1-C3, C2-C4
reaction energy: 17 ± 4 kJ/mol

reactant: CSC1=CC(=O)[CH:2]=CC1=[O:1].c1n[cH:4][cH:3][nH]1
product: CSC1=CC(=O)[C@H:2]2C=C1[O:1][C@@H:4]1N=CN[C@H:3]21
bonds: formed O1-C4, C2-C3
reaction energy: 207 ± 4 kJ/mol

reactant: CSC1=[CH:2]C(=O)C=CC1=[O:1].c1n[cH:3]c[nH]1
product: CSC1=C([OH:1])C=CC(=O)[CH:2]1[c:3]1c[nH]cn1
bonds: broken C3-H4; formed O1-H4, C2-C3
reaction energy: -60 ± 4 kJ/mol

reactant: CC(C=[CH2:4])=[CH2:3].NC1=CC(=O)C=C[C:2]1=[O:1]
product: CC1=C[CH2:4][C:2]2(C=CC(=O)C=C2N)[O:1][CH2:3]1
bonds: formed O1-C3, C2-C4
reaction energy: -74 ± 4 kJ/mol

reactant: C=C(C)[CH:3]=[CH2:4].O=C1C=CC(=O)[CH:1]=C1[OH:2]
product: C=C(C)[C@@H:3]([C@H:1]1C(=O)C=CC(=O)C1=[O:2])[CH3:4]
bonds: broken O2-H5; formed C1-C3, H5-C4
reaction energy: -54 ± 2 kJ/mol

reactant: C=[CH:4]C(C)=[CH2:3].O=C1C=CC(=O)[C:2](O)=[CH:1]1
product: C=[C:4]=C(C)[CH2:3][C:2]1(O)C(=O)C=CC(=O)[CH2:1]1
bonds: broken C4-H5; formed C1-H5, C2-C3
reaction energy: -1 ± 2 kJ/mol

reactant: C=C(C)[CH:3]=[CH2:4].O=C1C=CC(=[O:1])C(O)=[CH:2]1
product: C=C(C)[C@H:3]1[C@H:2]2C(=O)C=CC(=C2O)[O:1][CH2:4]1
bonds: formed O1-C4, C2-C3
reaction energy: 200 ± 2 kJ/mol

reactant: CC(C=[CH2:4])=[CH2:3].O=C1C(OC(F)(F)F)=CC(=O)[CH:2]=[CH:1]1
product: CC1=C[CH2:4][C@@H:1]2C(=O)C(OC(F)(F)F)=CC(=O)[C@@H:2]2[CH2:3]1
bonds: formed C1-C4, C2-C3
reaction energy: -172 ± 5 kJ/mol

reactant: CC(C=[CH2:4])=[CH2:3].O=C1C=CC(=O)[C:2](OC(F)(F)F)=[CH:1]1
product: CC1=C[CH2:4][C@:2]2(OC(F)(F)F)C(=O)C=CC(=O)[C@@H:1]2[CH2:3]1
bonds: formed C1-C3, C2-C4
reaction energy: -171 ± 5 kJ/mol

reactant: C=[CH:4]C(C)=[CH2:3].O=C1C=C[C:2](=[O:1])C(OC(F)(F)F)=C1
product: C=[C:4]=C(C)[CH2:3][C:2]1([OH:1])C=CC(=O)C=C1OC(F)(F)F
bonds: broken C4-H5; formed O1-H5, C2-C3
reaction energy: 6 ± 5 kJ/mol

reactant: CC(C=[CH2:4])=[CH2:3].O=C1C=CC(=O)[CH:2]=[CH:1]1
product: CC1=C[CH2:4][C@@H:2]2C(=O)C=CC(=O)[C@@H:1]2[CH2:3]1
bonds: formed C1-C3, C2-C4
reaction energy: -169 ± 2 kJ/mol

reactant: CC(C=[CH2:4])=[CH2:3].O=C1C=C[C:2](=[O:1])C=C1
product: CC1=C[CH2:4][O:1][C:2]2(C=CC(=O)C=C2)[CH2:3]1
bonds: formed O1-C4, C2-C3
reaction energy: -78 ± 2 kJ/mol

reactant: C=CC(=[CH2:3])[CH3:4].O=C1C=CC(=O)[CH:2]=[CH:1]1
product: C=CC([CH2:3][CH:2]1C(=O)C=CC(=O)[CH2:1]1)=[CH2:4]
bonds: broken C4-H5; formed C1-H5, C2-C3
reaction energy: -80 ± 2 kJ/mol

reactant: CC(C=[CH2:4])=[CH2:3].O=C1C=C[C:1](=[O:2])C=C1
product: CC1=C[CH2:4][C:1]2(C=CC(=O)C=C2)[O:2][CH2:3]1
bonds: formed C1-C4, O2-C3
reaction energy: -77 ± 2 kJ/mol

reactant: C=[CH:4]C(C)=[CH2:3].O=C1C=C[C:1](=[O:2])C=C1
product: C=[C:4]=C(C)[CH2:3][C:1]1([OH:2])C=CC(=O)C=C1
bonds: broken C4-H5; formed C1-C3, O2-H5
reaction energy: 18 ± 2 kJ/mol

reactant: C=C([CH3:3])[CH:4]=[CH2:5].O=C1C=CC(=O)[CH:2]=[CH:1]1
product: C=C1[CH2:3][C@H:2]2C(=O)C=CC(=O)[C@H:1]2[CH2:5][CH2:4]1
bonds: broken C3-H6; formed C1-C5, C2-C3, C4-H6
reaction energy: -161 ± 2 kJ/mol

reactant: C[SH:3].O=C1C=CC(=O)[CH:1]=C1C=[CH2:2]
product: C[S:3][CH2:2]/C=C1/C(=O)C=CC(=O)[CH2:1]1
bonds: broken S3-H4; formed C1-H4, C2-S3
reaction energy: -79 ± 4 kJ/mol

reactant: C=CC1=CC(=[O:1])C=CC1=O.C[SH:2]
product: C=CC1=CC(=[OH+:1])C=CC1=O.C[S-:2]
bonds: broken S2-H3; formed O1-H3
reaction energy: 99 ± 9 kJ/mol

reactant: O=C1C=CC(=O)C([CH:1]=[CH2:2])=C1.[CH3:3][SH:4]
product: O=C1C=CC(=O)C([CH:1]([CH3:2])[SH+:4][CH2-:3])=C1
bonds: broken C3-H5; formed C1-S4, C2-H5
reaction energy: 120 ± 4 kJ/mol

reactant: C=CC1=CC(=O)[CH:2]=[CH:1]C1=O.C[SH:3]
product: C=CC1=CC(=O)[CH2:2][CH:1]([S:3]C)C1=O
bonds: broken S3-H4; formed C1-S3, C2-H4
reaction energy: -81 ± 4 kJ/mol

reactant: O=C1C=CC(=O)[CH:1]=C1C=[CH2:2].S[CH3:3]
product: O=C1C=CC(=O)[CH:1]([CH2:3]S)/C1=C\[CH3:2]
bonds: broken C3-H4; formed C1-C3, C2-H4
reaction energy: -85 ± 4 kJ/mol

reactant: C[C:2]#CC1=[CH:1]C(=O)C=CC1=O.C[SH:3]
product: C[C:2](=C=C1C(=O)C=CC(=O)[CH2:1]1)[S:3]C
bonds: broken S3-H4; formed C1-H4, C2-S3
reaction energy: -82 ± 4 kJ/mol

reactant: C[C:2]#CC1=[CH:1]C(=O)C=CC1=O.C[SH:3]
product: C[CH:2]=C=C1C(=O)C=CC(=O)[CH:1]1[S:3]C
bonds: broken S3-H4; formed C1-S3, C2-H4
reaction energy: -70 ± 4 kJ/mol

reactant: CP(C)C1=C[C:1](=[O:2])C=CC1=O.C[SH:3]
product: CP(C)C1=C[C:1]([OH:2])([S:3]C)C=CC1=O
bonds: broken S3-H4; formed C1-S3, O2-H4
reaction energy: -39 ± 4 kJ/mol

reactant: CP(C)C1=CC(=O)C=CC1=[O:1].C[SH:2]
product: CP(C)C1=CC(=O)C=CC1=[OH+:1].C[S-:2]
bonds: broken S2-H3; formed O1-H3
reaction energy: 103 ± 9 kJ/mol

reactant: CP(C)C1=CC(=O)[CH:2]=[CH:1]C1=O.C[SH:3]
product: CP(C)C1=CC(=O)[CH:2]([S:3]C)[CH2:1]C1=O
bonds: broken S3-H4; formed C1-H4, C2-S3
reaction energy: -82 ± 4 kJ/mol

reactant: CP(C)C1=CC(=O)[CH:2]=[CH:1]C1=O.C[SH:3]
product: CP(C)C1=CC(=O)[CH2:2][CH:1]([S:3]C)C1=O
bonds: broken S3-H4; formed C1-S3, C2-H4
reaction energy: -77 ± 4 kJ/mol

reactant: C[SH:3].O=C1C=C[C:2](=[O:1])C(O)=C1
product: C[S:3][C:2]1([OH:1])C=CC(=O)C=C1O
bonds: broken S3-H4; formed O1-H4, C2-S3
reaction energy: -27 ± 3 kJ/mol

reactant: C[SH:3].O=C1C=CC(=O)[C:2](O)=[CH:1]1
product: C[S:3][C:2]1(O)C(=O)C=CC(=O)[CH2:1]1
bonds: broken S3-H4; formed C1-H4, C2-S3
reaction energy: -55 ± 3 kJ/mol

reactant: C[SH:3].O=C1C(O)=CC(=O)[CH:2]=[CH:1]1
product: C[S:3][CH:1]1C(=O)C(O)=CC(=O)[CH2:2]1
bonds: broken S3-H4; formed C1-S3, C2-H4
reaction energy: -81 ± 3 kJ/mol

reactant: C[SH:3].O=C1C=C[C:1](=[O:2])C=C1OC(F)(F)F
product: C[S:3][C:1]1([OH:2])C=CC(=O)C(OC(F)(F)F)=C1
bonds: broken S3-H4; formed C1-S3, O2-H4
reaction energy: -35 ± 5 kJ/mol

reactant: C[SH:3].O=C1C=CC(=O)[C:2](OC(F)(F)F)=[CH:1]1
product: C[S:3][C:2]1(OC(F)(F)F)C(=O)C=CC(=O)[CH2:1]1
bonds: broken S3-H4; formed C1-H4, C2-S3
reaction energy: -63 ± 4 kJ/mol

reactant: C[SH:3].O=C1C(OC(F)(F)F)=CC(=O)[CH:2]=[CH:1]1
product: C[S:3][CH:1]1C(=O)C(OC(F)(F)F)=CC(=O)[CH2:2]1
bonds: broken S3-H4; formed C1-S3, C2-H4
reaction energy: -82 ± 5 kJ/mol

reactant: C[SH:3].O=C1C(OC(F)(F)F)=CC(=O)[CH:2]=[CH:1]1
product: C[S:3][CH:2]1C(=O)C=C(OC(F)(F)F)C(=O)[CH2:1]1
bonds: broken S3-H4; formed C1-H4, C2-S3
reaction energy: -64 ± 4 kJ/mol